Computed reactions and barriers (gas phase, no zero-point energy; reactants and products apart)

C[CH:1]([Cl:2])[O:3][CH2:4]/C=C/S[SH:5]>>C(C=[CH2:4])=S=[S:5].C[CH:1]=[O:3].[ClH:2]
broken C1–Cl2, O3–C4, S5–H6; formed Cl2–H6
Ea = 37.0 ± 0.6 kcal/mol; ΔE 27.2 ± 0.6 kcal/mol

SS/C=C/CO[CH:2]([CH3:1])[Cl:3]>>SS/C=C/CO[CH:2]=[CH2:1].[ClH:3]
broken C1–H4, C2–Cl3; formed Cl3–H4
Ea = 44.2 ± 0.6 kcal/mol; ΔE 22.0 ± 0.6 kcal/mol

C[CH:1](Cl)[O:2][CH2:3]/C=[CH:4]/SS>>C[C:1](Cl)=[O:2].SS[CH2:4]C=[CH2:3]
broken C1–H5, O2–C3; formed C4–H5
Ea = 44.7 ± 0.6 kcal/mol; ΔE -1.1 ± 0.6 kcal/mol

CC(Cl)OC/[CH:1]=C/S[SH:2]>>CC(Cl)OC[CH2:1]C=S=[S:2]
broken S2–H3; formed C1–H3
Ea = 56.8 ± 0.6 kcal/mol; ΔE 4.7 ± 0.6 kcal/mol

CC(Cl)O[CH2:1]/C=C/[S:2][SH:3]>>CC(Cl)O/[CH:1]=C\C=[S:2].[SH2:3]
broken C1–H4, S2–S3; formed S3–H4
Ea = 68.8 ± 0.6 kcal/mol; ΔE 17.3 ± 0.6 kcal/mol

CC(C)(N[CH3:1])C(CO)=[C:2]=S>>CC(C)([NH+]=[CH2:1])/C(CO)=[CH:2]/[S-]
broken C1–H3; formed C2–H3
Ea = 32.0 ± 0.7 kcal/mol; ΔE 21.5 ± 0.7 kcal/mol

CNC(C)(C)[C:1](=C=S)[CH2:2][OH:3]>>CNC(C)(C)[CH:1]=C=S.[CH2:2]=[O:3]
broken C1–C2, O3–H4; formed C1–H4
Ea = 65.5 ± 0.7 kcal/mol; ΔE 21.2 ± 0.7 kcal/mol

CNC(C)(C)[C:1](C[OH:3])=[C:2]=S>>CNC(C)(C)[CH:1]1C[O:3][C:2]1=S
broken O3–H4; formed C1–H4, C2–O3
Ea = 75.2 ± 0.7 kcal/mol; ΔE -9.3 ± 0.7 kcal/mol

CC[C@:1]([C@@H](C)O)([OH:2])[O:3]C>>CC[C:1](C(C)O)=[O:2].C[OH:3]
broken C1–O3, O2–H4; formed O3–H4
Ea = 49.0 ± 0.4 kcal/mol; ΔE 11.9 ± 0.4 kcal/mol

CC[C@@](O)(OC)[C@H:1]([CH3:2])[OH:3]>>CCC(O)(OC)[CH:1]=[CH2:2].[OH2:3]
broken C1–O3, C2–H4; formed O3–H4
Ea = 72.5 ± 0.4 kcal/mol; ΔE 19.3 ± 0.4 kcal/mol

CC[C@@:1](O)([O:2]C)[C@H:3](C)O>>CC/[C:1](O)=[C:3](/C)O.C[OH:2]
broken C1–O2, C3–H4; formed O2–H4
Ea = 74.0 ± 0.4 kcal/mol; ΔE 26.1 ± 0.4 kcal/mol

CO[C@:2]([C@@H](C)O)([CH2:1]C)[OH:3]>>CO[C:2](C(C)O)=[O:3].C[CH3:1]
broken C1–C2, O3–H4; formed C1–H4
Ea = 82.4 ± 0.4 kcal/mol; ΔE 0.0 ± 0.4 kcal/mol

CC[C@:1](OC)([OH:2])[C@H:3](C)O>>CC[C:1](OC)=[O:2].C[CH2:3]O
broken C1–C3, O2–H4; formed C3–H4
Ea = 87.7 ± 0.4 kcal/mol; ΔE 2.8 ± 0.4 kcal/mol

CC[C@:1](O)(OC)[C@@H:2](C)[OH:3]>>CC[CH:1](O)OC.C[CH:2]=[O:3]
broken C1–C2, O3–H4; formed C1–H4
Ea = 98.0 ± 0.4 kcal/mol; ΔE 18.7 ± 0.4 kcal/mol

CN(C)[CH:4]=[CH2:3].CS/[CH:1]=C\[OH:2]>>CS[C@H:1](C=[O:2])[C@@H:4](N(C)C)[CH3:3]
broken O2–H5; formed C1–C4, H5–C3
Ea = 18.2 ± 0.7 kcal/mol; ΔE -21.2 ± 0.7 kcal/mol

CN(C)[CH:4]=[CH2:3].CS/[CH:1]=C\[OH:2]>>CS[CH:1](C=[O:2])[CH2:3][CH2:4]N(C)C
broken O2–H5; formed C1–C3, H5–C4
Ea = 41.0 ± 0.7 kcal/mol; ΔE -25.5 ± 0.7 kcal/mol

CN(C)[CH:3]=[CH2:2].CS/C=C\[OH:1]>>CS/C=C\[O:1][CH2:2][CH2:3]N(C)C
broken O1–H4; formed O1–C2, H4–C3
Ea = 63.8 ± 0.8 kcal/mol; ΔE -4.2 ± 0.7 kcal/mol

C[N+](=[CH2:3])[O-:4].O/[CH:2]=[CH:1]\c1ccncc1>>CN1[CH2:3][C@@H:1](c2ccncc2)[C@@H:2](O)[O:4]1
formed C1–C3, C2–O4
Ea = 11.5 ± 0.9 kcal/mol; ΔE -31.8 ± 0.9 kcal/mol

S/C=C\[OH:1].[SiH4:2]>>S/C=C\[O:1][SiH3:2].[H:3][H:4]
broken O1–H3, Si2–H4; formed O1–Si2, H3–H4
Ea = 44.4 ± 0.3 kcal/mol; ΔE -13.1 ± 0.4 kcal/mol

O/C=C\[SH:1].[SiH4:2]>>O/C=C\[S:1][SiH3:2].[H:3][H:4]
broken S1–H3, Si2–H4; formed S1–Si2, H3–H4
Ea = 48.1 ± 0.3 kcal/mol; ΔE -6.2 ± 0.4 kcal/mol

O/[CH:2]=[CH:1]\S.[SiH4:3]>>O[CH2:2][CH:1](S)[SiH3:3]
broken Si3–H4; formed C1–Si3, C2–H4
Ea = 53.0 ± 0.3 kcal/mol; ΔE -24.3 ± 0.4 kcal/mol

O/[CH:2]=[CH:1]\S.[SiH4:3]>>O[CH:2]([CH2:1]S)[SiH3:3]
broken Si3–H4; formed C1–H4, C2–Si3
Ea = 60.5 ± 0.4 kcal/mol; ΔE -18.9 ± 0.3 kcal/mol